Lowest calculated barriers found (gas phase, electronic energies; reactants and products apart; closed-shell steps only)

CC1=NNC1C
- C/C=C(\C)N=N: activation energy 133 ± 2 kJ/mol   ΔE -23 ± 2 kJ/mol  (ring opening)
- C/C=C(/C)N=N: activation energy 159 ± 2 kJ/mol   ΔE -22 ± 2 kJ/mol  (ring opening)
- C[C-]1[NH+]=NC1C: activation energy 212 ± 2 kJ/mol   ΔE +121 ± 2 kJ/mol  ([1,2] hydrogen shift)
- CC1=[NH+][N-]C1C: activation energy 288 ± 2 kJ/mol   ΔE +120 ± 2 kJ/mol  ([1,2] hydrogen shift)

CN1NC=C1N=O
- C/N=C(/C=N)N=O: activation energy 99 ± 2 kJ/mol   ΔE -125 ± 9 kJ/mol  (ring opening)
- C[N+]1=NC/C1=N\[O-]: activation energy 168 ± 2 kJ/mol   ΔE +3 ± 2 kJ/mol  ([1,2] hydrogen shift)
- C=NNC=C=NO: activation energy 246 ± 2 kJ/mol   ΔE -39 ± 2 kJ/mol

CC(C)(P)C(=O)F
- CC1(C)PC1(O)F: activation energy 246 ± 2 kJ/mol   ΔE +98 ± 2 kJ/mol
- CC(C)=C=O.FP: activation energy 249 ± 2 kJ/mol   ΔE +111 ± 2 kJ/mol
- CC1(C)PC1=O.F: activation energy 252 ± 2 kJ/mol   ΔE +153 ± 2 kJ/mol  (loss of hydrogen fluoride)
- CC1(P)CC1=O.F: activation energy 333 ± 2 kJ/mol   ΔE +209 ± 2 kJ/mol  (loss of hydrogen fluoride)
- CC(C)=P.O=CF: activation energy 346 ± 9 kJ/mol   ΔE +115 ± 2 kJ/mol
- CC1(C)POC1F: activation energy 369 ± 2 kJ/mol   ΔE +41 ± 2 kJ/mol
- CC(C)(F)P.[C-]#[O+]: activation energy 395 ± 2 kJ/mol   ΔE +76 ± 2 kJ/mol  (loss of carbon monoxide)

N[C@@H]1CNC[C@@H](C#CF)O1
- NC(=O)CNCC=C=CF: activation energy 165 ± 3 kJ/mol   ΔE -125 ± 3 kJ/mol
- C=NCC(N)OC=C=CF: activation energy 212 ± 3 kJ/mol   ΔE +13 ± 3 kJ/mol
- N=CCNCC(O)C#CF: activation energy 246 ± 3 kJ/mol   ΔE +45 ± 3 kJ/mol
- FC1=C=CCNC1.NC=O: activation energy 366 ± 3 kJ/mol   ΔE +1 ± 3 kJ/mol

C/C=C/N1CC1.CN/C=C(/C)S
- C=C[C@@H]([C@H](NC)[C@H](C)S)N1CC1: activation energy 167 ± 4 kJ/mol   ΔE -58 ± 4 kJ/mol  (addition)

Br/C=C1\COCN1
- BrCC1=NCOC1: activation energy 261 ± 2 kJ/mol   ΔE -43 ± 2 kJ/mol  ([1,3] hydrogen shift)
- C=N/C(=C/Br)CO: activation energy 278 ± 2 kJ/mol   ΔE +37 ± 2 kJ/mol
- Br[C@@H]1[C@H]2COCN12: activation energy 299 ± 2 kJ/mol   ΔE +60 ± 2 kJ/mol
- C=O.N=C1CC1Br: activation energy 325 ± 2 kJ/mol   ΔE +179 ± 2 kJ/mol  (loss of formaldehyde)
- Br/C=C1\COC=N1.[H][H]: activation energy 382 ± 2 kJ/mol   ΔE +67 ± 2 kJ/mol  (loss of hydrogen)

C[C@@H]1CN(C)[C@@H](N(C)N)N1
- CC1CN(C)C=N1.CNN: activation energy 241 ± 3 kJ/mol   ΔE +50 ± 3 kJ/mol
- C[C@@H]1[CH-]N(C)[C@@H](N(C)N)[NH2+]1: activation energy 331 ± 3 kJ/mol   ΔE +297 ± 3 kJ/mol  (hydrogen shift)

C#C/C(C)=C\N=C
- CC1=C=CCN=C1: activation energy 133 ± 2 kJ/mol   ΔE +33 ± 2 kJ/mol  (ring closure (ring of 6))